Ring opening, calculated barrier and reaction energy (gas phase, electronic energies; closed-shell steps only; from a machine-learned potential, ±0.6 kcal/mol)

barrier, reaction energy in kcal/mol
C#Cc1[c-][nH+]c(O)o1 → C#CC#CNC(=O)O: 1.8, -33.5
NC1([SiH3])CC1=O → C=C([O-])C(=[NH2+])[SiH3]: 5.6, -6.1
S=C1CSC2=CC1O2 → O=C1C=CC(=S)CS1: 16.3, -73.3
O=C1SCC2CC=C12 → C=CC1=CCSC1=O: 25.3, -25.0
C=CC(=O)N1CN1 → C=C/C([O-])=N/[NH+]=C: 38.6, -12.6
C=C1CC2=C1CSCO2 → C=C=C1CSCOC1=C: 40.1, 10.2
CSC1(CO)CN=N1 → C=N/N=C(/CO)SC: 41.7, -11.9
CN1CSC1(F)F → C[N+](C[S-])=C(F)F: 43.2, 36.3
CC1CN1SC(=O)OO → [CH2-]/[N+](=C\C)SC(=O)OO: 46.0, 27.2
CCOC1(C(C)C)CS1 → [CH2-]/[S+]=C(/OCC)C(C)C: 49.7, 41.4